[1,5] hydrogen shift, calculated reaction energy and barrier (gas phase, electronic energies; closed-shell steps only; from a machine-learned potential)

(reaction energy, barrier; kcal/mol)
[BH3-]/[O+]=C(C)\C=C\C1CC1 | BO/C(C)=C\CC1CC1 | -29.2 ± 0.6 | 14.8 ± 0.6
CCC(=O)/C(F)=C(/C)N | C=C(N)/C(F)=C(/O)CC | 18.3 ± 0.6 | 84.4 ± 0.6
C=N/C(=N\O)NO | C/N=C(\N=O)NO | 12.2 ± 2.1 | 39.7 ± 0.5
C#CN1C(F)=CCC1C | C=[C-][N+]1=C(F)C=CC1C | 22.6 ± 0.6 | 65.4 ± 0.7
CC1=CC=C=C1C=C=S | C=C1C=CC=C1C=C=S | -62.8 ± 2.1 | 67.5 ± 2.1
CC#CC(=O)C(F)CCO | C=C=C=C(O)C(F)CCO | 18.0 ± 0.7 | 64.4 ± 0.7
C=CC1=C(C)C=C[SiH2]1 | C=C1C=C[SiH2]/C1=C/C | 2.0 ± 0.6 | 39.1 ± 0.6
C=C1C(CO)=C[C@H](C)[Si@H]1F | CC1=CC(CO)=C(C)[SiH]1F | -0.9 ± 0.7 | 75.7 ± 0.7
C=C=C(C)C#COSC=S | C#CC(C)=C=COSC=S | -7.7 ± 0.7 | 58.9 ± 0.7
C=C(/C(F)=C\C)C(C)(C)C | C=C/C(F)=C(\C)C(C)(C)C | 1.0 ± 0.7 | 39.5 ± 0.7
C=CC1=C(C)C=C[SiH2]1 | C=CC1[SiH]=CC=C1C | 25.4 ± 0.6 | 44.2 ± 0.6
CCC1=C(Br)CC(C)=C1 | CCC1=CC(C)C=C1Br | 2.9 ± 0.6 | 31.9 ± 0.6
O=C/C(=C(/F)C=S)C1CO1 | O/C=C(/C(F)=C\[S-])C1C=[O+]1 | 51.1 ± 2.1 | 59.6 ± 2.1
N/C=C\C(=S)C(=O)O | N=C/C=C(\S)C(=O)O | 8.0 ± 0.6 | 10.8 ± 0.6
C=C/C(=C\C)N=C | C=CC(C=C)=NC | 1.9 ± 0.5 | 66.6 ± 0.5